Easiest reactions found, calculated (gas phase, electronic energies; relative to separate molecules; products apart, ions in contact; closed-shell steps only; from a machine-learned potential)

Reactions of C=CC(C)=C=NC

| product | barrier (kcal/mol) | reaction energy (kcal/mol) |
|---|---|---|
| CC/C=C(/C)C#N | 47.6 ± 2.1 | -32.1 ± 0.5 |
| C=NC1=C(C)C1C | 58.1 ± 0.5 | 27.1 ± 0.5 |
| C=CC(=C)/C=N/C | 70.0 ± 0.5 | -6.3 ± 0.5 |
| C=C/C(C)=C\N=C | 76.0 ± 0.5 | -8.2 ± 0.5 |

---

Reactions of CC(NO)C(=O)OC1CC1

| product | barrier (kcal/mol) | reaction energy (kcal/mol) |
|---|---|---|
| CC(=N)C(=O)OC1CC1.O | 57.0 ± 0.7 | -26.5 ± 0.7 |
| CC(=[NH2+])C(=O)OC1CC1.[OH-] | 67.3 ± 0.7 | 22.3 ± 0.7 |
| CC(=C=O)NO.OC1CC1 | 80.4 ± 0.7 | 45.2 ± 0.7 |
| C1=CC1.CC(NO)C(=O)O | 86.9 ± 0.7 | 40.4 ± 0.7 |
| CNC(O)C(=O)OC1CC1 | 88.3 ± 0.8 | -28.1 ± 0.7 |

---

Reactions of O=C1CC1(F)F.O=C=C=C(N=O)N1OO1

| product | barrier (kcal/mol) | reaction energy (kcal/mol) |
|---|---|---|
| O=N/C(=C1/C(=O)OC12CC2(F)F)N1OO1 | 10.4 ± 2.3 | -50.7 ± 2.3 |
| O=C=C1CC(F)(F)C(=O)OO/N=C\1N=O | 26.0 ± 2.3 | -136.6 ± 2.3 |

---

Reactions of C/N=C(/O)CCN

| product | barrier (kcal/mol) | reaction energy (kcal/mol) |
|---|---|---|
| CNC(=O)CCN | 32.9 ± 0.5 | -15.5 ± 0.5 |
| C=C(O)NC.C=N | 52.9 ± 0.5 | 32.5 ± 0.5 |
| C=C/C(O)=N\C.N | 56.4 ± 0.5 | 14.5 ± 0.5 |
| CNC1(O)CCN1 | 65.7 ± 0.5 | 14.8 ± 0.5 |
| CCN.CN=C=O | 87.9 ± 0.5 | 5.1 ± 0.5 |

---

Reactions of C#CC=C=C([SiH3])SC(=O)F

| product | barrier (kcal/mol) | reaction energy (kcal/mol) |
|---|---|---|
| C#CC=C=C([SiH2]F)SC=O | 47.5 ± 0.7 | -41.8 ± 0.7 |
| C=C=CC1=C(SC(=O)F)[SiH2]1 | 51.3 ± 0.7 | -5.6 ± 0.7 |
| O=C(F)SC#CC=C=C[SiH3] | 58.2 ± 0.7 | 1.5 ± 0.7 |
| C#CC#CC([SiH3])=S.O=CF | 72.1 ± 0.7 | 27.2 ± 0.7 |

---

Reactions of CC1=NCC=C(O)C1

| product | barrier (kcal/mol) | reaction energy (kcal/mol) |
|---|---|---|
| C=CC(=C)O.CC#N | 52.3 ± 0.6 | 21.4 ± 0.6 |
| CC1=NCCC(=O)C1 | 61.9 ± 0.6 | -7.8 ± 0.6 |
| C=C1CC(O)=CCN1 | 68.1 ± 0.6 | 8.6 ± 0.6 |
| C[C@@H]1C=C(O)[C@H]2CN12 | 69.5 ± 0.6 | 24.8 ± 0.6 |
| C=C1C[C@@H](O)[C@H]2CN12 | 90.3 ± 0.6 | 29.3 ± 0.6 |
| CC(C)=NCC=C=O | 92.1 ± 0.6 | 18.4 ± 0.6 |

---

Reactions of CN1C2CN1C2.CN1OC1=O

| product | barrier (kcal/mol) | reaction energy (kcal/mol) |
|---|---|---|
| CN(C(=O)[O-])[N+]1(C)C2CN1C2 | -4.1 ± 0.8 | -41.3 ± 0.8 |

---

Reactions of C=C=N[C@@H]1[C@@H](N)[C@H](F)O[C@H]1C

| product | barrier (kcal/mol) | reaction energy (kcal/mol) |
|---|---|---|
| CC#N.C[C@H]1C=C(N)[C@H](F)O1 | 40.9 ± 0.8 | -13.7 ± 0.8 |
| C=C/N=C/[C@H](C)O[C@@H](F)C=N | 56.1 ± 0.8 | 10.3 ± 0.8 |
| C=C/N=C/[C@@H](N)[C@H](F)OC=C | 60.2 ± 0.8 | 13.1 ± 0.8 |
| CC1=N[C@@H]2[C@@H](N1)[C@H](F)O[C@H]2C | 66.6 ± 0.8 | -15.9 ± 0.8 |
| C=C=N[C@@H](C=C)[C@@H](N)[C@@H](O)F | 69.0 ± 0.8 | 11.6 ± 0.8 |
| C#CN[C@@H]1[C@@H](N)[C@H](F)O[C@H]1C | 88.1 ± 0.8 | 15.3 ± 0.8 |

---

Reactions of C=C=C1CC(OC)N1C

| product | barrier (kcal/mol) | reaction energy (kcal/mol) |
|---|---|---|
| C=NC(CC#CC)OC | 50.9 ± 0.6 | -10.0 ± 0.6 |

---

Reactions of C=C1C[C@@H]2C[C@](C)(C1)C2=O

| product | barrier (kcal/mol) | reaction energy (kcal/mol) |
|---|---|---|
| C=CCC(=C)CC(C)=C=O | 49.3 ± 0.4 | 22.1 ± 0.4 |
| C=C1COC2=CCC2(C)C1 | 60.5 ± 0.4 | 26.0 ± 0.4 |
| C=C1C=C(C)CC(C=O)C1 | 73.7 ± 0.4 | -7.7 ± 0.4 |
| C=C1CC2=C(O)C(C)(C1)C2 | 88.8 ± 0.4 | 49.8 ± 0.4 |
| C=C1C[C@@H]2C[C@]3(C)[C@H]1[C@]23O | 91.1 ± 2.0 | 23.4 ± 0.4 |
| C=C1C[C@@]2(C)C[C@@]2(C=O)C1 | 92.7 ± 0.4 | 2.9 ± 0.4 |

---

Reactions of CC[C@@H](C)O[C@](C)(Cl)CS

| product | barrier (kcal/mol) | reaction energy (kcal/mol) |
|---|---|---|
| CCC(C)O/C(C)=C/S.Cl | 31.2 ± 0.7 | 18.3 ± 0.7 |
| C=C(CS)OC(C)CC.Cl | 37.5 ± 0.7 | 19.1 ± 0.7 |
| CC(=O)CS.CCC(C)Cl | 57.8 ± 0.7 | 4.7 ± 0.7 |
| C/C=C/C.CC(O)(Cl)CS | 60.9 ± 0.7 | 12.6 ± 0.7 |
| C=C(Cl)CS.CCC(C)O | 74.3 ± 0.7 | 22.4 ± 0.7 |
| CC[C@@H](C)O[C@@](S)(Cl)CC | 94.5 ± 0.7 | 2.0 ± 0.7 |

---

Reactions of C#CS/C(O)=C\C(C)Cl

| product | barrier (kcal/mol) | reaction energy (kcal/mol) |
|---|---|---|
| C=C=S.CC(Cl)C=C=O | 36.0 ± 0.7 | 0.7 ± 0.6 |
| C#CSC(=O)/C=C\C.Cl | 37.8 ± 0.6 | 1.9 ± 0.6 |
| C#CS.CC(Cl)C=C=O | 53.4 ± 0.6 | 16.5 ± 0.6 |